Easiest reactions found, calculated (gas phase, no zero-point energy; closed-shell steps only; machine-learned potential, ±1.8 kJ/mol)

# C/C(N)=C\C#N

| product | barrier (kJ/mol) | reaction energy (kJ/mol) |
|---|---|---|
| CC(=N)CC#N | 256 | 17 |